Isomers by computed energy, kcal/mol (electronic energies, gas phase; best shapes found; ±0.6 kcal/mol)

isomer,energy
C[C@]1(O)CC[C@@H](N)C1=O,0
C[C@H]1[C@@H](N)C(=O)[C@]1(C)O,20
C=CC(C)(O)/C(O)=C/N,26
C[C@@H]1[C@@](C)(O)[C@@]1(O)C=N,30